Loss of carbon monoxide, calculated (electronic energies, gas phase; products apart; closed-shell steps only; ±0.6 kcal/mol)

barrier, reaction energy in kcal/mol
C/C=C(\O)C1CCC1=C=O → C/C=C(\O)C1=CCC1.[C-]#[O+]: 69.2, -3.1
CC/C(C)=C(/CC)OC=O → CC/C(C)=C(\O)CC.[C-]#[O+]: 65.1, 8.2
CC(C)(N)OCC(O)=C=O → CC(C)(N)OCC=O.[C-]#[O+]: 64.5, -16.0
CC1(Br)CCOCOC1=O → CC1(Br)CCOCO1.[C-]#[O+]: 100.0, 8.6
C=CC(C)[Si](C)(C)C(C)=O → C=CC(C)[Si](C)(C)C.[C-]#[O+]: 55.6, -3.7
CSN1C=CO1 → C=NSC.[C-]#[O+]: 60.8, -56.3
C[C@H](CO)O[C@@H](C)C(=O)Cl → C[C@@H](Cl)O[C@H](C)CO.[C-]#[O+]: 44.3, 7.8
O=COC#CF → OC#CF.[C-]#[O+]: 54.8, 4.8
C/C(C#CC=O)=C\F → C#C/C(C)=C/F.[C-]#[O+]: 71.5, 0.2